CC(=O)CN with 10 partners: lowest calculated barriers found (gas phase, electronic energies; relative to separate molecules)

barrier and reaction energy in kcal/mol
N,N-dimethylvinylamine → C=C(CN)OC(C)N(C)C   33 ± 1   -3 ± 1
phosphaethene → CPO/C(C)=C/N   25 ± 1   -23 ± 1
hydrogen bromide → CC(O)(Br)CN   14 ± 1   -15 ± 1
cyclopentadiene → CC(=O)[C@H](N)[C@H]1C=CCC1   37 ± 2   -20 ± 1
methyl azide → CN1N=NOC1(C)CN   24 ± 1   +4 ± 1
formonitrile oxide → CC(=O)CN/C=N\O   16 ± 1   -35 ± 1
hydrogen chloride → CC(O)(Cl)CN   19 ± 1   -13 ± 1
2-methoxybutadiene → COC1=CCC(C)(CN)OC1   34 ± 1   -19 ± 1
methanol → COC(C)(O)CN   32 ± 1   -14 ± 1
methyl vinyl ether → CO[C@H]1C[C@](C)(O)CN1   33 ± 1   -26 ± 1